Reactions found by calculation (gas phase, electronic energies; relative to separate molecules; products apart, ions in contact; closed-shell steps only)

reactant: COS(=O)(=O)[CH3:1].CP(C)(C)=[CH2:2]
product: COS(=O)([O-])=[CH2:1].C[P+](C)(C)[CH3:2]
bonds: broken C1–H3; formed H3–C2
barrier: 0.51 ± 0.03 eV
reaction energy: 0.27 ± 0.03 eV

reactant: CP(C)(C)=[CH2:3].CS(=O)(=O)[O:2][CH3:1]
product: CS(=O)([O-])=[O:2].C[P+](C)(C)[CH2:3][CH3:1]
bonds: broken C1–O2; formed C1–C3
barrier: 1.88 ± 0.03 eV
reaction energy: -2.49 ± 0.03 eV

---

reactant: CN(C)COS(=O)([CH3:1])=[O:2].[CH2:3]=[PH:4]
product: CN(C)COS(=O)(=[CH2:1])[O:2][CH2:3][PH2:4]
bonds: broken C1–H5; formed O2–C3, H5–P4
barrier: 2.49 ± 0.03 eV
reaction energy: 1.66 ± 0.03 eV

reactant: C=[PH:3].CN(C)CO[S:1](C)(=O)=[O:2]
product: C=[P:3][O:2][SH:1](C)(=O)OCN(C)C
bonds: broken P3–H4; formed S1–H4, O2–P3
barrier: 2.54 ± 0.03 eV
reaction energy: 1.87 ± 0.03 eV

reactant: C=[PH:3].CN(C)CO[S:1](C)(=O)=[O:2]
product: C=[P:3][S:1](C)(=O)(OCN(C)C)[OH:2]
bonds: broken P3–H4; formed S1–P3, O2–H4
barrier: 2.95 ± 0.03 eV
reaction energy: 2.25 ± 0.04 eV

---

reactant: CS(=O)(=O)OCC(=O)[OH:1].[CH2:2]=[PH:3]
product: CS(=O)(=O)OCC(=O)[O:1][PH:3][CH3:2]
bonds: broken O1–H4; formed O1–P3, H4–C2
barrier: 1.48 ± 0.03 eV
reaction energy: -1.45 ± 0.03 eV

reactant: O=C(O)COS(=O)([CH3:1])=[O:2].[CH2:3]=[PH:4]
product: O=C(O)COS(=O)(=[CH2:1])[O:2][PH:4][CH3:3]
bonds: broken C1–H5; formed O2–P4, H5–C3
barrier: 1.76 ± 0.03 eV
reaction energy: 0.60 ± 0.04 eV

reactant: C=[PH:3].C[S:1](=O)(OCC(=O)O)=[O:2]
product: C=[P:3][O:2][SH:1](C)(=O)OCC(=O)O
bonds: broken P3–H4; formed S1–H4, O2–P3
barrier: 2.34 ± 0.03 eV
reaction energy: 1.63 ± 0.04 eV

reactant: CS(=O)(=O)[O:2][CH2:1]C(=O)O.[CH2:3]=[PH:4]
product: CS(=O)(=O)[O:2][PH:4][CH2:3][CH2:1]C(=O)O
bonds: broken C1–O2; formed C1–C3, O2–P4
barrier: 2.38 ± 0.09 eV
reaction energy: -2.14 ± 0.03 eV

reactant: O=C(O)COS(=O)([CH3:1])=[O:2].[CH2:3]=[PH:4]
product: O=C(O)COS(=O)(=[CH2:1])[O:2][CH2:3][PH2:4]
bonds: broken C1–H5; formed O2–C3, H5–P4
barrier: 2.48 ± 0.03 eV
reaction energy: 1.55 ± 0.03 eV

reactant: C[S:1](=O)(OCC(=O)O)=[O:2].P=[CH2:3]
product: C[S:1](=O)(OCC(=O)O)([OH:2])[CH:3]=P
bonds: broken C3–H4; formed S1–C3, O2–H4
barrier: 3.24 ± 0.03 eV
reaction energy: 2.26 ± 0.03 eV

---

reactant: O=S(OC[SiH3])([CH3:1])=[O:2].[CH2:3]=[PH:4]
product: O=S(OC[SiH3])(=[CH2:1])[O:2][PH:4][CH3:3]
bonds: broken C1–H5; formed O2–P4, H5–C3
barrier: 1.80 ± 0.03 eV
reaction energy: 0.57 ± 0.03 eV

reactant: C=[PH:3].C[S:1](=O)(OC[SiH3])=[O:2]
product: C=[P:3][O:2][SH:1](C)(=O)OC[SiH3]
bonds: broken P3–H4; formed S1–H4, O2–P3
barrier: 2.35 ± 0.03 eV
reaction energy: 1.66 ± 0.03 eV

reactant: O=S(OC[SiH3])([CH3:1])=[O:2].[CH2:3]=[PH:4]
product: O=S(OC[SiH3])(=[CH2:1])[O:2][CH2:3][PH2:4]
bonds: broken C1–H5; formed O2–C3, H5–P4
barrier: 2.43 ± 0.03 eV
reaction energy: 1.51 ± 0.03 eV

---

reactant: CO[S:1](C)(=O)=[O:2].[PH3:3]
product: CO[S:1](C)(=O)([OH:2])[PH2:3]
bonds: broken P3–H4; formed S1–P3, O2–H4
barrier: 2.66 ± 0.02 eV
reaction energy: 2.14 ± 0.02 eV

reactant: CO[S:1](C)(=O)=[O:2].[PH3:3]
product: CO[SH:1](C)(=O)[O:2][PH2:3]
bonds: broken P3–H4; formed S1–H4, O2–P3
barrier: 3.20 ± 0.02 eV
reaction energy: 2.15 ± 0.02 eV

---

reactant: CO[S:1](C)(=O)=[O:2].c1cc[nH:3]c1
product: CO[S:1](C)(=O)([OH:2])[n:3]1cccc1
bonds: broken N3–H4; formed S1–N3, O2–H4
barrier: 2.27 ± 0.03 eV
reaction energy: 1.99 ± 0.03 eV

reactant: COS(=O)([CH3:1])=[O:2].c1c[cH:3][cH:4][nH]1
product: COS(=O)(=[CH2:1])[O:2][CH:3]1C=CN[CH2:4]1
bonds: broken C1–H5; formed O2–C3, H5–C4
barrier: 2.87 ± 0.03 eV
reaction energy: 2.45 ± 0.03 eV

---

reactant: CN(C)[CH3:3].C[O:1][S:2](C)(=O)=O
product: CN(C)[CH2:3][S:2](C)(=O)=O.C[OH:1]
bonds: broken O1–S2, C3–H4; formed O1–H4, S2–C3
barrier: 4.09 ± 0.03 eV
reaction energy: 0.25 ± 0.03 eV

reactant: CN(C)[CH3:3].CO[S:1](C)(=O)=[O:2]
product: CO[S:1](C)(=O)([OH:2])[CH2:3]N(C)C
bonds: broken C3–H4; formed S1–C3, O2–H4
barrier: 4.24 ± 0.03 eV
reaction energy: 2.07 ± 0.03 eV

reactant: CO[S:1](C)(=O)=[O:2].C[N:3](C)[CH3:4]
product: CO[S:1](C)(=O)([O:2][CH3:4])[N:3](C)C
bonds: broken N3–C4; formed S1–N3, O2–C4
barrier: 4.80 ± 0.03 eV
reaction energy: 2.54 ± 0.03 eV

---

reactant: C(=[CH2:4])[OH:5].CS(=O)([O:2][CH2:1]c1cccs1)=[O:3]
product: C([CH2:4][CH2:1]c1cccs1)=[O:5].CS(=O)(=[O:2])[OH:3]
bonds: broken C1–O2, O5–H6; formed C1–C4, O3–H6
barrier: 1.10 ± 0.04 eV
reaction energy: -0.81 ± 0.04 eV

reactant: C(=[CH2:3])[OH:4].C[S:1](=O)(OCc1cccs1)=[O:2]
product: C[S:1](=O)(OCc1cccs1)([OH:2])[CH2:3]C=[O:4]
bonds: broken O4–H5; formed S1–C3, O2–H5
barrier: 2.25 ± 0.04 eV
reaction energy: 1.98 ± 0.04 eV

reactant: C=[CH:3]O.C[S:1](=O)(OCc1cccs1)=[O:2]
product: C=[C:3](O)[S:1](C)(=O)(OCc1cccs1)[OH:2]
bonds: broken C3–H4; formed S1–C3, O2–H4
barrier: 3.75 ± 0.04 eV
reaction energy: 2.02 ± 0.04 eV